Calculated reactions, lowest barriers found (gas phase, no zero-point energy; products apart; closed-shell steps only; machine-learned potential)

**COCC(O)(C#N)CCCl**
- C=CC(O)(C#N)COC.Cl: barrier 62.4 ± 0.7 kcal/mol; reaction energy 21.7 ± 0.7 kcal/mol
- COCC(=O)CCCl.[C-]#[NH+]: barrier 64.4 ± 0.7 kcal/mol; reaction energy 31.1 ± 0.7 kcal/mol
- COC/C(C#N)=C/CCl.O: barrier 75.7 ± 0.7 kcal/mol; reaction energy 12.1 ± 0.7 kcal/mol
- COC/C(C#N)=C\CCl.O: barrier 75.9 ± 0.7 kcal/mol; reaction energy 14.7 ± 0.7 kcal/mol
- C=CCl.COCC(O)=C=N: barrier 78.5 ± 0.7 kcal/mol; reaction energy 56.9 ± 0.7 kcal/mol
- CCCl.COCC(=O)C#N: barrier 95.0 ± 0.7 kcal/mol; reaction energy 19.2 ± 0.7 kcal/mol
- COC.N#CC(=O)CCCl: barrier 103.9 ± 0.7 kcal/mol; reaction energy 20.2 ± 0.7 kcal/mol

**N#CC(O)COc1ccccc1**
- O=CCOc1ccccc1.[C-]#[NH+]: barrier 67.9 ± 0.9 kcal/mol; reaction energy 33.6 ± 0.8 kcal/mol
- N#C/C=C/Oc1ccccc1.O: barrier 77.2 ± 0.8 kcal/mol; reaction energy 6.2 ± 0.8 kcal/mol
- OC1=C=N[C@H]2C=CC=C[C@@H]2OC1: barrier 87.0 ± 0.8 kcal/mol; reaction energy 68.1 ± 0.9 kcal/mol

**N#CC(O)(Cc1ccccc1)C(F)(F)F**
- C=C1C=CC=CC1.N#CC(=O)C(F)(F)F: barrier 60.6 ± 1.1 kcal/mol; reaction energy 58.0 ± 1.1 kcal/mol
- C=C1C=CC=CC1N=C=C(O)C(F)(F)F: barrier 71.7 ± 1.1 kcal/mol; reaction energy 63.5 ± 1.1 kcal/mol
- N#C[C@]1(C(F)(F)F)CC2=CC=CC[C@@H]2O1: barrier 77.7 ± 1.1 kcal/mol; reaction energy 25.1 ± 1.1 kcal/mol
- N#C[C@]1(C(F)(F)F)C[C@@H]2C=CC=C[C@H]2O1: barrier 82.5 ± 1.1 kcal/mol; reaction energy 30.4 ± 1.1 kcal/mol
- Cc1ccccc1.N#CC(=O)C(F)(F)F: barrier 95.2 ± 1.1 kcal/mol; reaction energy 25.9 ± 1.1 kcal/mol
- FC(F)F.N#CC(=O)Cc1ccccc1: barrier 104.0 ± 1.1 kcal/mol; reaction energy 14.0 ± 1.1 kcal/mol

**N#CC(O)(Br)C[SiH3]**
- Br.N#CC(=O)C[SiH3]: barrier 28.3 ± 0.5 kcal/mol; reaction energy 7.3 ± 0.5 kcal/mol
- Br.N#C/C(O)=C\[SiH3]: barrier 42.5 ± 0.5 kcal/mol; reaction energy 14.5 ± 0.5 kcal/mol
- O=C(Br)C[SiH3].[C-]#[NH+]: barrier 59.1 ± 0.6 kcal/mol; reaction energy 18.1 ± 0.5 kcal/mol
- N#C/C(Br)=C/[SiH3].O: barrier 72.8 ± 0.5 kcal/mol; reaction energy 12.8 ± 0.5 kcal/mol